Isomers by computed energy, kJ/mol (gas phase, electronic energies; best shapes found; from a machine-learned potential, ±2 kJ/mol)

C=CC/C(=N\OC)C1CC1 < C=CC/C(C1CC1)=[N+](/C)[O-] < CON1C[C@@H]2C[C@@]21C1CC1
0, 17, 114

---

CC(=O)C(Cl)=C(C)C < CC(C)(C)C(Cl)=C=O ≈ CC1(C)CC1(Cl)C=O < CC1(C)CC(O)=C1Cl
0, 51, 51, 62

---

C[C@@H]1[C@@H]([SiH3])[C@@]1(Br)C=O < CCC([SiH3])C(Br)=C=O < CC[C@@H]1[SiH2][C@]1(Br)C=O
0, 14, 21

---

O=C1CCNCCS1 < OC(=S)C1CCNC1 < C=CC(=O)SCCN < C=CNCCC(O)=S < OC1=CCNCCS1 < O=C=CCNCCS < C=NC/C=C(/O)SC
0, 5, 37, 58, 67, 112, 129